Loss of hydrogen chloride: 6 computed examples (gas phase, electronic energies; products apart; closed-shell steps only; machine-learned potential, ±0.7 kcal/mol)

barrier, reaction energy in kcal/mol
[SiH3]C1(Cl)NCO/C1=N\CP → Cl.[SiH3]C1=NCO/C1=N\CP: 17.4, 7.0
CCC1(/C(CO)=C(/C)Cl)SS1 → C=C=C(CO)C1(CC)SS1.Cl: 65.5, 30.0
CNCC1(Cl)CO1 → CN/C=C1\CO1.Cl: 54.8, 27.6
C[C@H]1[C@H](Cl)C[C@@H](F)C1(C)C → C[C@H]1C=C[C@@H](F)C1(C)C.Cl: 57.3, 18.7
O=C(Cl)CC(O)(S)OS → Cl.O=C1CC(O)(S)OS1: 23.6, -0.3
C[C@H](O)[C@](C)(Cl)CF → C/C(=C\F)C(C)O.Cl: 59.9, 19.6